Calculated start, saddle point and product (gas phase, electronic energies; from a machine-learned potential, ±3 kJ/mol)

CC1(C)C=C(OC(F)Cl)C1 → C=C(C=C(C)C)OC(F)Cl (ring opening)

Start (Å)
C -0.91 -0.99 1.81
C -0.83 -0.45 0.40
C -2.21 -0.31 -0.23
C 0.07 0.77 0.23
C 0.92 0.09 -0.54
O 2.08 0.36 -1.20
C 2.45 1.68 -1.18
F 3.37 1.84 -2.14
Cl 3.19 2.13 0.38
C 0.20 -1.22 -0.51
H -1.39 -1.97 1.83
H -1.49 -0.32 2.45
H 0.09 -1.09 2.25
H -2.82 0.38 0.34
H -2.13 0.06 -1.25
H -2.72 -1.28 -0.25
H 0.03 1.77 0.64
H 1.61 2.35 -1.34
H 0.73 -2.03 -0.01
H -0.19 -1.56 -1.47

Saddle point (Å), 155 kJ/mol above the start
C -1.29 -0.75 2.01
C -0.82 -0.34 0.64
C -1.92 -0.31 -0.39
C 0.34 0.48 0.51
C 1.05 -0.12 -0.50
O 1.99 0.41 -1.36
C 2.10 1.77 -1.32
F 2.64 2.16 -2.49
Cl 3.19 2.31 -0.01
C 0.62 -1.45 -0.66
H -1.91 -1.65 1.96
H -1.92 0.05 2.42
H -0.46 -0.92 2.69
H -2.69 0.40 -0.06
H -1.56 0.02 -1.36
H -2.41 -1.28 -0.50
H 0.68 1.23 1.22
H 1.14 2.26 -1.16
H 0.68 -2.10 0.20
H 0.60 -1.94 -1.63

Product (Å), -21 kJ/mol from the start
C -1.35 0.16 2.16
C -0.87 -0.19 0.78
C -1.95 -0.54 -0.20
C 0.44 -0.18 0.50
C 1.06 -0.53 -0.78
O 2.10 0.29 -1.21
C 1.98 1.63 -0.96
F 2.33 2.29 -2.08
Cl 3.10 2.14 0.33
C 0.81 -1.61 -1.53
H -1.95 -0.65 2.57
H -1.99 1.04 2.12
H -0.52 0.36 2.83
H -2.77 0.17 -0.11
H -1.59 -0.55 -1.22
H -2.36 -1.53 0.03
H 1.14 0.13 1.27
H 0.98 1.92 -0.66
H 0.10 -2.35 -1.18
H 1.35 -1.77 -2.45

Bond lengths, start to saddle to product (Å; atoms in order): C2–C10 1.57, 2.23, 3.19


CC[C@]1(C)[SiH2][C@]1(C)C#N → C/C=C(/C)[SiH2]C(C)=C=N

Start (Å)
C 2.29 0.21 -1.02
C 1.35 -0.80 -0.38
C -0.13 -0.44 -0.32
C -1.02 -1.67 -0.30
Si -0.81 1.12 -1.07
C -0.56 0.67 0.72
C -1.73 0.40 1.65
C 0.55 1.29 1.42
N 1.43 1.78 1.99
H 3.32 -0.16 -0.98
H 2.27 1.17 -0.51
H 2.03 0.37 -2.07
H 1.69 -1.02 0.64
H 1.43 -1.74 -0.94
H -2.08 -1.44 -0.32
H -0.80 -2.28 -1.18
H -0.81 -2.28 0.58
H 0.05 2.14 -1.68
H -2.21 1.11 -1.53
H -1.97 1.30 2.22
H -1.50 -0.39 2.36
H -2.62 0.12 1.10

Saddle point (Å), 160 kJ/mol above the start
C 2.43 0.14 -1.29
C 1.41 -0.70 -0.54
C 0.03 -0.54 -0.74
C -0.86 -1.73 -0.46
Si -0.80 1.12 -0.78
C -0.87 1.11 1.06
C -2.04 0.58 1.86
C 0.39 1.05 1.53
N 1.57 0.82 1.61
H 3.39 0.12 -0.77
H 2.11 1.18 -1.35
H 2.57 -0.23 -2.30
H 1.57 -0.18 0.68
H 1.72 -1.74 -0.37
H -1.89 -1.45 -0.22
H -0.90 -2.37 -1.35
H -0.47 -2.33 0.36
H -0.02 2.21 -1.38
H -2.15 1.03 -1.37
H -2.29 1.28 2.66
H -1.82 -0.39 2.32
H -2.92 0.48 1.23

Product (Å), 16 kJ/mol from the start
C 2.10 -0.15 -2.31
C 1.09 -1.09 -1.73
C 0.03 -0.79 -0.96
C -0.86 -1.91 -0.47
Si -0.47 0.92 -0.40
C -0.64 0.99 1.45
C -1.91 0.57 2.16
C 0.39 1.45 2.12
N 1.32 2.01 2.70
H 3.10 -0.39 -1.94
H 1.89 0.89 -2.09
H 2.14 -0.26 -3.40
H 2.06 1.39 3.02
H 1.26 -2.14 -1.96
H -1.90 -1.75 -0.76
H -0.54 -2.87 -0.87
H -0.84 -1.97 0.62
H 0.49 1.95 -0.83
H -1.81 1.22 -0.96
H -1.84 0.76 3.23
H -2.11 -0.49 2.01
H -2.76 1.12 1.77

Bond lengths, start to saddle to product (Å; atoms in order): C2–H13 1.09, 1.34, 5.45; C3–C6 1.59, 2.61, 3.07; N9–H13 3.12, 1.36, 1.02